Isomers by computed energy, kJ/mol (electronic energies, gas phase; best shapes found; from a machine-learned potential, ±2 kJ/mol)

CC(OBO)C1CC1  0
OBOCCC1CC1  11
O[BH2-][O+]1CC1C1CC1  298

CC1(C)NCSC1=N  0
C=NC(C)(C)C(N)=S  29
C=NC(C)(C)C(=N)S  83
CN1CC1(C)C(N)=S  84